Calculated reaction path (gas phase, electronic energies; ±0.6 kcal/mol)

CCO/C(CC)=N/CN → C=C.CCC(=O)NCN (loss of ethylene)

Start (Å)
C -0.58 0.40 2.69
C 0.74 0.80 2.06
O 1.17 -0.18 1.10
C 0.64 -0.09 -0.14
C 1.11 -1.26 -0.97
C 0.32 -2.52 -0.62
N -0.16 0.84 -0.45
C -0.71 0.90 -1.80
N -1.31 2.18 -2.11
H -1.36 0.38 1.93
H -0.50 -0.58 3.15
H -0.86 1.12 3.45
H 0.67 1.77 1.58
H 1.53 0.81 2.81
H 1.01 -1.03 -2.02
H 2.17 -1.41 -0.76
H -0.74 -2.38 -0.83
H 0.43 -2.76 0.44
H 0.68 -3.36 -1.21
H 0.06 0.71 -2.55
H -1.48 0.13 -1.91
H -2.01 2.39 -1.40
H -0.61 2.90 -2.03

Saddle point (Å), 48.3 kcal/mol above the start
C -0.63 0.75 2.33
C 0.77 0.65 2.48
O 1.65 0.44 0.87
C 0.92 0.17 -0.15
C 1.44 -0.87 -1.10
C 0.80 -2.24 -0.86
N -0.25 0.77 -0.27
C -1.22 0.40 -1.29
N -2.03 1.51 -1.73
H -0.63 0.87 0.97
H -1.21 -0.12 2.58
H -1.07 1.70 2.60
H 1.34 1.54 2.72
H 1.21 -0.26 2.84
H 1.28 -0.56 -2.13
H 2.52 -0.93 -0.94
H -0.27 -2.22 -1.07
H 0.95 -2.55 0.17
H 1.25 -2.99 -1.51
H -0.71 -0.02 -2.16
H -1.89 -0.37 -0.90
H -2.56 1.87 -0.95
H -1.44 2.26 -2.05

Product (Å), +2.9 kcal/mol from the start
C -1.62 0.95 3.28
C -0.31 1.18 3.21
O 1.84 -0.08 0.82
C 1.10 -0.18 -0.14
C 1.61 -0.72 -1.46
C 1.50 -2.25 -1.47
N -0.22 0.15 -0.06
C -1.19 0.16 -1.13
N -1.26 1.36 -1.95
H -0.50 0.51 0.84
H -2.02 -0.05 3.30
H -2.33 1.77 3.33
H 0.09 2.19 3.19
H 0.41 0.37 3.15
H 1.08 -0.30 -2.31
H 2.65 -0.42 -1.53
H 0.46 -2.58 -1.39
H 2.05 -2.67 -0.64
H 1.91 -2.65 -2.40
H -1.01 -0.68 -1.79
H -2.17 0.01 -0.68
H -1.48 2.16 -1.37
H -0.36 1.55 -2.37

Changing bonds at start, saddle and product (Å; atoms numbered as listed): C1–H10 1.09, 1.37, 2.72; C2–O3 1.43, 1.85, 3.45; N7–H10 2.71, 1.30, 1.01


CC1=NNC1CO → C/C(=C/CO)N=N (ring opening)

Start (Å)
C -1.62 -1.07 -1.16
C -0.27 -0.52 -0.90
N 0.87 -0.92 -1.37
N 1.58 0.22 -0.79
C 0.30 0.63 -0.12
C 0.28 0.46 1.38
O 1.00 1.49 2.05
H -2.23 -0.33 -1.69
H -2.13 -1.32 -0.23
H -1.53 -1.96 -1.78
H 2.28 -0.13 -0.15
H -0.02 1.63 -0.40
H 0.66 -0.53 1.64
H -0.74 0.54 1.75
H 1.92 1.44 1.78

Saddle point (Å), 34.5 kcal/mol above the start
C -1.54 -0.95 -1.44
C -0.29 -0.49 -0.76
N 0.90 -1.04 -0.92
N 1.72 -0.02 -0.61
C -0.13 0.63 0.12
C 0.30 0.47 1.55
O 1.20 1.49 1.94
H -1.95 -0.14 -2.04
H -2.30 -1.26 -0.72
H -1.31 -1.79 -2.09
H 2.52 -0.42 -0.10
H -0.72 1.54 -0.05
H 0.72 -0.53 1.70
H -0.57 0.58 2.20
H 1.84 1.58 1.23

Product (Å), -4.2 kcal/mol from the start
C -1.28 -0.68 -1.67
C -0.39 -0.39 -0.51
N 0.69 -1.32 -0.41
N 1.80 -0.80 -0.14
C -0.61 0.55 0.41
C 0.25 0.83 1.61
O 1.33 1.70 1.31
H -2.13 -0.00 -1.68
H -1.64 -1.71 -1.62
H -0.73 -0.57 -2.61
H 2.47 -1.57 -0.06
H -1.50 1.16 0.28
H 0.61 -0.11 2.04
H -0.34 1.34 2.37
H 1.86 1.21 0.67

Bond lengths, start to saddle to product (Å; atoms in order): N4–C5 1.50, 2.09, 2.82